Calculated barriers for different R in [R]C=C with dimethylamine (addition) (electronic energies, gas phase; relative to separate molecules; lowest routes found; ±2 kJ/mol)

R = acetyl: C=CC(C)=O.CNC → CC(=O)CCN(C)C

| R | barrier (kJ/mol) | reaction energy (kJ/mol) |
|---|---|---|
| acetyl | 145 | -83 |
| difluoromethyl | 146 | -100 |
| fluoromethyl | 167 | -93 |
| propargyl | 207 | -91 |
| hydroxy | 219 | -78 |
| amino | 219 | -68 |
| cyclobutyl | 219 | -85 |